Computed reactant, transition state and product (gas phase, electronic energies; machine-learned potential, ±0.02 eV)

CC[C@H]1CC(=O)[C@@H]1Cl → C=C(O)C(Cl)/C=C\C

Start (Å)
C 2.082 0.427 0.605
C 0.912 0.757 -0.310
C -0.422 0.331 0.275
C -1.626 0.507 -0.692
C -1.652 -1.007 -0.867
O -2.206 -1.762 -1.609
C -0.615 -1.210 0.254
Cl -1.361 -1.890 1.712
H 2.006 0.974 1.544
H 3.033 0.684 0.140
H 2.105 -0.636 0.845
H 0.883 1.830 -0.509
H 1.046 0.270 -1.281
H -0.574 0.759 1.264
H -1.451 1.082 -1.601
H -2.535 0.861 -0.209
H 0.253 -1.814 0.005

Saddle point (Å), 2.46 eV above the start
C 2.321 -0.321 0.030
C 1.222 0.739 -0.048
C 0.086 0.638 0.805
C -2.600 0.174 -0.787
C -1.316 -0.279 -0.725
O -0.486 -0.455 -1.663
C -0.710 -0.569 0.734
Cl -1.878 -0.712 2.048
H 2.915 -0.198 0.934
H 2.981 -0.227 -0.829
H 1.907 -1.327 0.016
H 1.614 1.749 -0.127
H 0.642 0.414 -1.046
H -0.391 1.508 1.239
H -3.061 0.280 -1.758
H -3.206 0.254 0.098
H -0.162 -1.501 0.646

Product (Å), 0.37 eV from the start
C 2.428 -0.310 0.339
C 1.538 0.878 0.530
C 0.205 0.896 0.624
C -2.801 -0.350 -0.918
C -1.485 -0.250 -0.775
O -0.671 -0.165 -1.875
C -0.698 -0.294 0.513
Cl -1.750 -0.364 1.953
H 3.156 -0.365 1.148
H 2.994 -0.216 -0.589
H 1.885 -1.250 0.308
H 2.045 1.833 0.607
H 0.139 0.289 -1.621
H -0.305 1.841 0.763
H -3.236 -0.312 -1.905
H -3.436 -0.480 -0.060
H -0.126 -1.219 0.523

Changing bonds at start, saddle and product (Å; atoms numbered as listed): C2–H13 1.09, 1.20, 2.63; C3–C4 1.55, 3.16, 3.60; O6–H13 3.85, 1.55, 0.96